Easiest reactions found, calculated (electronic energies, gas phase; products apart; ±0.6 kcal/mol)

reaction, barrier, reaction energy (kcal/mol)
BN(O)C(O)NCCC -> BN(O)C=O.CCCN | 31.7 | +2.1
BN(O)C(O)NCCC -> BNO.CCCNC=O | 41.7 | -1.7
BN(O)C(O)NCCC -> BN(O)/C=N/CCC.O | 66.0 | +2.2
BN(O)C(O)NCCC -> B=N.CCCNC=O.O | 70.7 | -27.6